Lowest calculated barriers found (gas phase, no zero-point energy; from a machine-learned potential)

# N#CCC1([O-])C=CC(=O)C=C1

| product | reaction energy (kcal/mol) | barrier (kcal/mol) |
|---|---|---|
| N#CCC1C=C([O-])C=CC1=O | -10.3 ± 0.8 | 10.8 ± 0.8 |
| N#CCOc1ccc([O-])cc1 | -7.4 ± 0.8 | 57.3 ± 0.9 |
| [C-]#[N+]CC1([O-])C=CC(=O)C=C1 | +22.8 ± 0.8 | 66.1 ± 0.8 |
| N#C[CH-]C1CC(=O)C=CC1=O | +1.1 ± 0.8 | 75.4 ± 2.3 |
| N#C[C@@H]1C=CC(=O)C=C[C@@H]1[O-] | +15.8 ± 0.8 | 90.4 ± 0.8 |